Calculated barriers (gas phase, no zero-point energy; closed-shell steps only; machine-learned potential)

reaction, barrier (kcal/mol)
N=C/C=C/C1CC1>>C=C/C=C\CC=N  58.2 ± 2.1
N=C/C=C/C1CC1>>C=CC/C=C/C=N  59.2 ± 2.1
N=C/C=C/C1CC1>>CCC=C=CC=N  60.6 ± 2.1
N=C/C=C/C1CC1>>C/C=C/C=C/C=N  62.0 ± 2.1
N=C/C=C/C1CC1>>N/C=C\[C@H]1[C@H]2C[C@@H]12  62.1 ± 0.5
N=C/C=C/C1CC1>>N/C=C\C=C1CC1  73.8 ± 0.5
N=C/C=C/C1CC1>>C#N.C=CC1CC1  104.3 ± 0.5